Calculated relative energies of isomers, kJ/mol (gas phase, no zero-point energy; best shapes found; from a machine-learned potential)

| isomer | energy |
|---|---|
| C/C=C1/C=NCCC1CN | 0 |
| C=C/C(CN=C)=C(\C)CN | 115 ± 3 |
| C=NC/C(=C/C)C(=C)CN | 117 ± 3 |
| C=[NH+][CH-]/C(=C/C)C(=C)CN | 199 ± 3 |

| isomer | energy |
|---|---|
| CSCC(Cl)c1ccncc1 | 0 |
| Cl[C@@H]1CSC[C@@H]2C=C1CC=N2 | 156 ± 3 |
| C/[S+]=C\C(Cl)C1=CC[N-]C=C1 | 292 ± 9 |

| isomer | energy |
|---|---|
| C=C(C=O)/C(C)=C\O | 0 |
| CC(C)(C=O)C=C=O | 2 ± 1 |
| CC(=C=O)C(C)C=O | 9 ± 1 |
| C=C(C=O)C/C=C\O | 15 ± 1 |
| C[C@@]1(C=O)C[C@H]1C=O | 15 ± 1 |
| CC(=C=O)C/C=C/O | 47 ± 1 |
| CC1(C=O)C/C1=C/O | 93 ± 1 |

| isomer | energy |
|---|---|
| CCC(Cl)CS | 0 |
| CC(CS)CCl | 2 ± 2 |
| CCCC(S)Cl | 17 ± 2 |

| isomer | energy |
|---|---|
| N#CCCCl | 0 |
| [C-]#[N+]CCCl | 95 ± 1 |
| ClCC1=NC1 | 178 ± 2 |
| ClCC1C=N1 | 181 ± 2 |

| isomer | energy |
|---|---|
| FCC(Cl)Cc1ccc(Cl)cc1 | 0 |
| F[C@H]1[C@@H]2C=C(Cl)CC=C2C[C@@H]1Cl | 72 ± 4 |
| F[C@@H]1[C@@H]2C=C(Cl)CC=C2C[C@@H]1Cl | 77 ± 4 |
| FC[C@@]1(Cl)C[C@]12C=C[C@@H](Cl)C=C2 | 176 ± 4 |

| isomer | energy |
|---|---|
| FC(F)CCCl | 0 |
| CC(Cl)C(F)F | 1 ± 2 |
| FCC(F)CCl | 39 ± 2 |

| isomer | energy |
|---|---|
| C=CC(C)C(=C=O)C(C)C | 0 |
| C/C=C(/C)OC#CC(C)C | 140 ± 2 |
| CC(C)C#CO[C@@H]1C[C@@H]1C | 190 ± 2 |

| isomer | energy |
|---|---|
| CC1(C)C(=N)CC1N | 0 |
| CC(C)(CN)C1=NC1 | 81 ± 2 |
| C[C@@H]1C(=N)[C@]1(C)CN | 83 ± 2 |
| CC(C)(CN)C1=CN1 | 223 ± 2 |

| isomer | energy |
|---|---|
| O=C(C[N+](=O)[O-])OO[N+](=O)[O-] | 0 |
| O=C(/C=[N+](/[O-])O)OO[N+](=O)[O-] | 22 ± 3 |
| O=C(/C=[N+](\[O-])O)OO[N+](=O)[O-] | 38 ± 3 |
| C=[N+]([O-])OC(=O)OO[N+](=O)[O-] | 64 ± 3 |